Computed reactions, easiest found (gas phase, no zero-point energy; relative to separate molecules; products apart, ions in contact; closed-shell steps only; machine-learned potential)

Reactions of C=NN1C=C1.CC[C@H]1C[C@H]1Cl
→ C=N[NH+]1[CH-]C1C1(Cl)CC1CC: ΔE = -0.39 ± 0.03 eV; barrier 2.32 ± 0.03 eV

Reactions of CCC/C=N\C#CCO
→ CC/C=C\N=C=CCO: ΔE = -0.44 ± 0.03 eV; barrier 2.29 ± 0.03 eV
→ C=C.C=CNC#CCO: ΔE = 1.29 ± 0.03 eV; barrier 2.81 ± 0.03 eV
→ C[C@H]1C[C@@H]1N=C=CCO: ΔE = -0.11 ± 0.03 eV; barrier 2.82 ± 0.09 eV
→ CCC/C=N\[C]C1CO1: ΔE = 0.99 ± 0.03 eV; barrier 3.12 ± 0.03 eV
→ CCCCN=C=C=CO: ΔE = -0.08 ± 0.03 eV; barrier 3.24 ± 0.03 eV
→ CCC/C=N\C=C1/CO1: ΔE = 0.22 ± 0.03 eV; barrier 3.48 ± 0.03 eV

Reactions of O=C=NCC(F)F
→ F.O=C=N/C=C\F: ΔE = 0.90 ± 0.02 eV; barrier 3.11 ± 0.02 eV
→ F.O=C=N/C=C/F: ΔE = 0.92 ± 0.02 eV; barrier 3.12 ± 0.02 eV
→ O=C(F)N1CC1F: ΔE = 0.93 ± 0.02 eV; barrier 3.27 ± 0.02 eV
→ C=C(F)F.N#CO: ΔE = 1.95 ± 0.02 eV; barrier 3.47 ± 0.02 eV
→ O=C/N=C/C(F)F: ΔE = 0.90 ± 0.02 eV; barrier 3.96 ± 0.02 eV
→ C=C(F)F.N=C=O: ΔE = 0.88 ± 0.02 eV; barrier 4.03 ± 0.02 eV
→ N#COCC(F)F: ΔE = 1.26 ± 0.02 eV; barrier 4.06 ± 0.02 eV
→ OC1=NC1C(F)F: ΔE = 1.89 ± 0.02 eV; barrier 4.43 ± 0.02 eV

Reactions of C=CO.CSCN=C=O
→ CSC/N=C(/O)CC=O: ΔE = -0.56 ± 0.03 eV; barrier 1.02 ± 0.03 eV
→ C=COC(=O)NCSC: ΔE = -1.03 ± 0.03 eV; barrier 1.55 ± 0.03 eV
→ CS/C=N\C(=O)CCO: ΔE = -0.60 ± 0.03 eV; barrier 1.57 ± 0.03 eV
→ CS/C=N/C(=O)C(C)O: ΔE = -0.93 ± 0.03 eV; barrier 1.60 ± 0.03 eV
→ C=NC(=O)CC(O)SC: ΔE = -0.51 ± 0.03 eV; barrier 1.64 ± 0.03 eV
→ CS/C=N\C(=O)C(C)O: ΔE = -0.81 ± 0.03 eV; barrier 1.64 ± 0.03 eV

Reactions of N#CCN=C=O.[SiH4]
→ N#CC/N=C/O[SiH3]: ΔE = -1.43 ± 0.02 eV; barrier 1.60 ± 0.02 eV
→ O=C=NC/C=N/[SiH3]: ΔE = -1.17 ± 0.02 eV; barrier 2.16 ± 0.02 eV

Reactions of O=C=NCF.O=[N+]([O-])O
→ O=C(NCF)O[N+](=O)[O-]: ΔE = -0.65 ± 0.03 eV; barrier 0.43 ± 0.03 eV
→ O=C1ON(O)ON1CF: ΔE = 1.20 ± 0.03 eV; barrier 2.55 ± 0.03 eV
→ O=C=[N+](O)CF.O=N[O-]: ΔE = 2.60 ± 0.09 eV; barrier 2.90 ± 0.09 eV

Reactions of O=C=NCc1ccc(C(F)(F)F)cc1.S
→ O=C(S)NCc1ccc(C(F)(F)F)cc1: ΔE = -0.79 ± 0.05 eV; barrier 1.46 ± 0.05 eV
→ O=C=NCC1=CC(S)C(C(F)(F)F)=CC1: ΔE = 0.56 ± 0.05 eV; barrier 2.22 ± 0.05 eV
→ O[C]N(S)Cc1ccc(C(F)(F)F)cc1: ΔE = 1.64 ± 0.05 eV; barrier 2.29 ± 0.05 eV
→ O=C=NCC1=CC=C(C(F)(F)F)CC1S: ΔE = 0.40 ± 0.05 eV; barrier 2.53 ± 0.05 eV

Reactions of CN(S)PC#N.CN1OC1F
→ C/[N+](S)=P\C#N.CNC([O-])F: ΔE = -0.04 ± 0.09 eV; barrier 1.51 ± 0.09 eV
→ CN(S)P(C#N)N(C)C(O)F: ΔE = -3.25 ± 0.03 eV; barrier 1.60 ± 0.09 eV

Reactions of CS.C[Si](C)(C)CN=C=O
→ CSC(=O)NC[Si](C)(C)C: ΔE = -0.95 ± 0.03 eV; barrier 1.35 ± 0.03 eV
→ C[Si](C)(C)C/N=C(/O)CS: ΔE = -0.21 ± 0.03 eV; barrier 3.45 ± 0.03 eV

Reactions of CC(=S)OC(CN)OCN
→ CC(=O)S.N/C=C/OCN: ΔE = 0.61 ± 0.03 eV; barrier 1.37 ± 0.03 eV
→ C=N.CC(=S)OC(O)CN: ΔE = 0.72 ± 0.03 eV; barrier 1.92 ± 0.03 eV
→ C=C(S)OC(CN)OCN: ΔE = 0.67 ± 0.03 eV; barrier 2.65 ± 0.03 eV
→ C=C=S.NCOC(O)CN: ΔE = 1.29 ± 0.03 eV; barrier 3.42 ± 0.03 eV

Reactions of CC(N)S/C=C(\O)Br
→ C=CN.OC(Br)C=S: ΔE = 1.01 ± 0.02 eV; barrier 1.94 ± 0.02 eV
→ CC=N.OC(Br)C=S: ΔE = 0.88 ± 0.03 eV; barrier 1.96 ± 0.03 eV
→ Br.CC(N)SC=C=O: ΔE = 0.54 ± 0.03 eV; barrier 2.21 ± 0.03 eV

Reactions of CC(=N)NC(C)(N)CN=N
→ C=NN.CC(=N)NC(C)=N: ΔE = 0.47 ± 0.03 eV; barrier 1.79 ± 0.03 eV
→ CC(=N)[N-]C(C)([NH3+])CN=N: ΔE = 1.69 ± 0.03 eV; barrier 2.06 ± 0.03 eV
→ C.CC(=N)/N=C(\N)CN=N: ΔE = 0.31 ± 0.03 eV; barrier 3.67 ± 0.03 eV